Retro-[4+2] cycloaddition, calculated (electronic energies, gas phase; products apart; closed-shell steps only)

(barrier, reaction energy; eV)
- CCSC#CC1=NCONC1 → C=NC(=C)C#CSCC.N=O: 2.21 ± 0.03, 1.90 ± 0.09
- CC1CSC=C(F)N1C → C/N=C(\F)C=S.C=CC: 2.01 ± 0.03, 1.35 ± 0.03
- CC1=C=C(Br)SCC1 → C=C.CC#CC(=S)Br: 1.77 ± 0.02, 0.97 ± 0.02
- CC1(C(=O)F)CCC=CS1 → C=C(C)C(=O)F.C=CC=S: 2.13 ± 0.03, 1.65 ± 0.03
- C=C(F)SSC1C=C=NCC1 → C=C.C=C(F)SS/C=C/C#N: 1.16 ± 0.03, -0.54 ± 0.03
- C[C@H]1C2=C=C(O)[C@H](C)SN21 → CC1N=C1C#CO.CC=S: 2.08 ± 0.03, 0.92 ± 0.03
- C[C@@]12C=N[C@@H]1N=C2 → C#N.CC1=CN=C1: 1.97 ± 0.03, 1.25 ± 0.02
- CC1=NCC(C=N)N(C)S1 → C/N=C/C=N.C=NC(C)=S: 1.79 ± 0.03, 0.98 ± 0.03
- NC1=C(Br)CC=NC1=C1CC1 → C#N.C=C(Br)C(N)=C=C1CC1: 3.16 ± 0.03, 2.14 ± 0.03
- CCC1(C)C(=O)OCN=C1Br → C=N/C(Br)=C(/C)CC.O=C=O: 2.22 ± 0.03, 0.11 ± 0.03